[R]C=CC=O with ethanol (addition): computed barriers against R (gas phase, electronic energies; relative to separate molecules; lowest routes found; machine-learned potential)

R = 4-chlorophenyl: CCO.O=C/C=C/c1ccc(Cl)cc1 → CCOC(CC=O)c1ccc(Cl)cc1

R,barrier / kcal/mol,reaction energy / kcal/mol
4-chlorophenyl,43.8 ± 1.0,-12.2 ± 1.0
chloro,44.0 ± 0.6,-20.2 ± 0.6
trimethylsilyl,44.1 ± 0.8,-9.5 ± 0.8
mercapto,47.9 ± 0.6,-13.2 ± 0.6
H,48.3 ± 0.3,-14.3 ± 0.3
vinyl,48.6 ± 0.4,-11.6 ± 0.4